Lowest calculated barriers found (gas phase, no zero-point energy; reactants and products apart)

Start: CC(=O)OCBr.F
  CC(O)(F)OCBr   barrier 35.0 ± 0.5 kcal/mol   ΔE = 0.2 ± 0.5 kcal/mol
  CC(=O)F.OCBr   barrier 38.0 ± 0.5 kcal/mol   ΔE = 5.5 ± 0.5 kcal/mol

---

Start: O.OCBr
  Br.OCO   barrier 38.5 ± 0.3 kcal/mol   ΔE = 2.3 ± 0.3 kcal/mol

---

Start: C=C(C)CBr.P
  C=C(C)C[PH3]Br   barrier 35.3 ± 0.5 kcal/mol   ΔE = -2.0 ± 0.5 kcal/mol
  CC(C)(P)CBr   barrier 43.2 ± 2.0 kcal/mol   ΔE = -24.9 ± 0.4 kcal/mol
  CC(CP)CBr   barrier 49.1 ± 0.4 kcal/mol   ΔE = -23.6 ± 0.4 kcal/mol

---

Start: C[C@@H](/C=C/N)[C@H](C)S
  C[C@H]1C[C@@H](N)S[C@H]1C   barrier 39.8 ± 0.6 kcal/mol   ΔE = -16.8 ± 0.6 kcal/mol
  C/C=C/CN.CC=S   barrier 46.2 ± 0.6 kcal/mol   ΔE = 27.2 ± 0.6 kcal/mol
  C/C=C/CN.C=CS   barrier 64.0 ± 0.6 kcal/mol   ΔE = 30.0 ± 0.6 kcal/mol
  C[C@@H](CC=N)[C@H](C)S   barrier 67.6 ± 0.6 kcal/mol   ΔE = -0.6 ± 0.6 kcal/mol
  CC/C=C/N.CC=S   barrier 72.9 ± 0.6 kcal/mol   ΔE = 23.6 ± 0.6 kcal/mol
  C[C@@H](/[C-]=C/[NH3+])[C@H](C)S   barrier 75.0 ± 0.6 kcal/mol   ΔE = 70.4 ± 0.6 kcal/mol
  CC(C)C(S)/C=C/N   barrier 88.0 ± 0.6 kcal/mol   ΔE = 0.4 ± 0.6 kcal/mol
  C.CC(C=S)/C=C/N   barrier 90.6 ± 2.1 kcal/mol   ΔE = 19.8 ± 0.6 kcal/mol